Calculated reactions, lowest barriers found (electronic energies, gas phase; from a machine-learned potential)

Start: C=CC(O)C1=C(N=O)C(=C)N1
  C=C=C(N=O)C(=N)C(O)C=C   energy change -2.1 ± 0.8 kcal/mol, barrier 30.5 ± 0.8 kcal/mol
  C=CC(O)C(=N)C1=NOC1=C   energy change -19.1 ± 0.8 kcal/mol, barrier 37.7 ± 0.8 kcal/mol
  C=CC(O)C1=NC(C)=C1N=O   energy change 16.6 ± 2.1 kcal/mol, barrier 70.5 ± 0.8 kcal/mol